Calculated relative energies of isomers, kcal/mol (electronic energies, gas phase; best shapes found; from a machine-learned potential, ±0.6 kcal/mol)

isomer,energy
C[C@@H]1NC=N[C@@H]1CNN,0.0
C/C=C(CNN)\N=C/N,9.0
CC/C(=C/NN)NC=N,9.7
CC/C(CNN)=N\C=N,12.1
N/C=N\C1(CNN)CC1,20.0

isomer,energy
C[C@@]1(O)CSC[C@@H]1C=N,0.0
C[C@]12CO[C@@H](N)[C@H]1CS2,6.3
C[C@@]1(CO)SC[C@@H]1C=N,15.9
C/C(=C/O)C(C=N)CS,17.3
C=C(CO)C(C=N)CS,24.8

isomer,energy
N[Si@@H]1CC[C@H](CCl)C1,0.0
CC[SiH](N)C/C=C/Cl,16.1
CCC(CCl)C[SiH]=N,42.3
CC(CCl)CC[SiH]=N,43.2
[NH3+][Si@H]1[CH-][C@@H](CCl)CC1,53.5

isomer,energy
CCN(C=N)C(C)=O,0.0
CC(=O)NCCC=N,1.6
CC(=O)N1CCC1N,11.6
C/C(O)=N\CCC=N,17.6
C[C@@]1(O)N[C@H]2CCN21,46.3

isomer,energy
C=C(C#N)C(C)Cl,0.0
C/C(C#N)=C\CCl,0.3
C=C(Cl)C(C)C#N,1.0
C[C@@]1(C#N)C[C@H]1Cl,8.2
C[C@@]12C[C@]1(Cl)C2=N,46.5

isomer,energy
C/C=N/C(=C/S)CC=O,0.0
C[C@@H]1O[C@H]2C/C(=C\S)N12,30.0
C[C@@H]1O[C@@H](C)[N+]1=C=C[S-],42.7